Computed reactions and their energies (electronic energies, gas phase; reactants and products apart; closed-shell steps only)

CC#N.O
  CC(=N)O   energy change -8.4 ± 0.3 kcal/mol
  C[C]NO   energy change 74.6 ± 0.3 kcal/mol
  CO.[C-]#[NH+]   energy change 38.0 ± 0.3 kcal/mol
  C.N#CO   energy change 19.1 ± 0.3 kcal/mol

C=C(O)/C=C(/O)CC
  C/C=C(O)/C=C(\C)O   energy change -1.1 ± 0.3 kcal/mol
  CC/C(O)=C\C(C)=O   energy change -14.2 ± 0.3 kcal/mol
  C/C(O)=C\C1(O)CC1   energy change 12.6 ± 0.3 kcal/mol
  C=C(O)C=C=CC.O   energy change 26.5 ± 0.3 kcal/mol
  C=C(O)C=C=O.CC   energy change 16.6 ± 0.3 kcal/mol

N#CCC1CC1.Nc1ccccc1
  N[C@@]12C=C[C@@H](C=C1)C(CC1CC1)=N2   energy change 24.8 ± 0.9 kcal/mol
  NC1=CC=CCC1N=C=CC1CC1   energy change 38.7 ± 0.9 kcal/mol

S=C=C1N[C@H]([C@@H](S)Cl)O1
  [O-]C(=C=S)/[NH+]=C/C(S)Cl   energy change -2.5 ± 2.1 kcal/mol
  [O-]C(=C=S)/[NH+]=C\C(S)Cl   energy change -1.0 ± 2.1 kcal/mol
  N=C=C=S.O=CC(S)Cl   energy change 11.7 ± 2.1 kcal/mol
  Cl.S=C=C1NC(C=S)O1   energy change 17.9 ± 2.1 kcal/mol